Computed reactions, easiest found (electronic energies, gas phase; relative to separate molecules; from a machine-learned potential, ±0.8 kcal/mol)

Reactant: CC(=N)CC=O.CNC/C=C\Cl
Product: CNCC(CCl)O/C=C\C(C)=N
Reaction energy: -11 kcal/mol
Barrier: 42 kcal/mol